Isomers by computed energy, kJ/mol (gas phase, no zero-point energy; best shapes found; ±2 kJ/mol)

C[C@H]1CS[C@@](O)(S)C1 < CC(CS)CC(=O)S < CC(CS)CC(O)=S
0, 1, 13